Isomers, calculated energies in kcal/mol (gas phase, electronic energies; best shapes found; from a machine-learned potential)

| isomer | energy |
|---|---|
| CC(C)(ON)C(NN)C(=O)F | 0.0 |
| CC(C)(ON)/C(NN)=C(/O)F | 22.5 ± 0.8 |
| CC(C)(O[NH-])/C(=[NH+]\N)C(O)F | 70.5 ± 2.2 |

| isomer | energy |
|---|---|
| O=C(F)C1=COCC=N1 | 0.0 |
| O=C(F)C1=NC=COC1 | 1.8 ± 0.6 |
| C=C/N=C(\C=O)C(=O)F | 12.3 ± 0.6 |
| O=C(F)C1=NC[C@@H]2O[C@H]12 | 12.6 ± 0.6 |
| O=C=C1N=CCOC1F | 18.7 ± 0.6 |